Lowest calculated barriers found (gas phase, electronic energies; products apart; closed-shell steps only; machine-learned potential)

C[C@@H]1[C@H](F)N[C@]12SC2=O
→ C[C@H]1C(=S)N[C@H]1F.[C-]#[O+]: reaction energy -14 ± 1 kcal/mol; Ea = 25 ± 1 kcal/mol  (retro-[2+1] cycloaddition)
→ C[C@H]1C(=O)C(=S)N[C@H]1F: reaction energy -34 ± 1 kcal/mol; Ea = 37 ± 1 kcal/mol
→ C[C@@H]1C=N[C@]12SC2=O.F: reaction energy 19 ± 1 kcal/mol; Ea = 54 ± 1 kcal/mol  (loss of hydrogen fluoride)


CC1(C)SCC=C=C1F
→ C#CC(F)=C(C)C.C=S: reaction energy 23 ± 1 kcal/mol; Ea = 35 ± 1 kcal/mol  (retro-[4+2] cycloaddition)
→ C=CC1=C(F)C(C)(C)S1: reaction energy -22 ± 1 kcal/mol; Ea = 44 ± 2 kcal/mol  ([1,3] shift of a group)
→ C=CC#CF.CC(C)=S: reaction energy 34 ± 1 kcal/mol; Ea = 51 ± 1 kcal/mol  (retro-[4+2] cycloaddition)


Cc1cnncn1
→ C=C1C=NNC=N1: reaction energy 9 ± 1 kcal/mol; Ea = 79 ± 1 kcal/mol  ([1,5] hydrogen shift)
→ Cc1[c-][nH+]ncn1: reaction energy 34 ± 1 kcal/mol; Ea = 86 ± 1 kcal/mol  ([1,2] hydrogen shift)
→ CC1=N[C]NN=C1: reaction energy 40 ± 1 kcal/mol; Ea = 88 ± 1 kcal/mol  (hydrogen shift)
→ N#N.[C-]#[N+]C(=C)C: reaction energy -9 ± 1 kcal/mol; Ea = 96 ± 1 kcal/mol  (loss of nitrogen)


O=c1cc([N+](=O)[O-])cc[nH]1
→ N=C/C=C(\C=C=O)[N+](=O)[O-]: reaction energy 41 ± 1 kcal/mol; Ea = 54 ± 1 kcal/mol  (ring opening)
→ O=NOc1cc[nH]c(=O)c1: reaction energy -2 ± 1 kcal/mol; Ea = 59 ± 1 kcal/mol  ([1,2] shift of a group)
→ O=C1C=C2C(C=[NH+]1)ON2[O-]: reaction energy 75 ± 1 kcal/mol; Ea = 85 ± 2 kcal/mol  (ring closure (ring of 4))